Isomers by computed energy, kcal/mol (electronic energies, gas phase; best shapes found; ±0.6 kcal/mol)

| isomer | energy |
|---|---|
| C[C@@H]1C[C@]2(F)NC[C@H]1SN2N | 0 |
| CC(C)C1CN=C(F)N(N)S1 | 8 |
| CC(C)C1CN=C(F)/S1=N\N | 46 |

| isomer | energy |
|---|---|
| CP/C(C)=N\CN | 0 |
| C=C(NCN)PC | 4 |
| C/P=C(\C)[N-]C[NH3+] | 27 |